Calculated reactions, lowest barriers found (electronic energies, gas phase; reactants and products apart; closed-shell steps only)

**CS[SiH2][C@@H]1C[C@@H](Cl)CO1**
* CS[Si@@H]1CC[C@@H](Cl)CO1, ΔE -46.7 ± 0.6 kcal/mol; activation energy 55.1 ± 0.6 kcal/mol
* CS[Si@H]1CC[C@@H](Cl)CO1, ΔE -45.5 ± 0.6 kcal/mol; activation energy 56.8 ± 0.6 kcal/mol
* CS[SiH2]CCC(Cl)C=O, ΔE -3.7 ± 0.6 kcal/mol; activation energy 84.5 ± 2.1 kcal/mol

**CC(C)(Br)C1(O)CN1**
* CC(C)(Br)C(=O)CN, ΔE -18.2 ± 0.6 kcal/mol; activation energy 40.8 ± 0.6 kcal/mol
* Br.C=C(C)C1(O)CN1, ΔE 24.6 ± 0.6 kcal/mol; activation energy 50.0 ± 0.6 kcal/mol  (loss of hydrogen bromide)
* [CH2-]/[NH+]=C(\O)C(C)(C)Br, ΔE 24.1 ± 0.6 kcal/mol; activation energy 53.8 ± 0.6 kcal/mol  (ring opening)
* C/N=C(/O)C(C)(C)Br, ΔE -12.9 ± 0.6 kcal/mol; activation energy 64.3 ± 0.6 kcal/mol
* CC(C)(Br)C1=NC1.O, ΔE 23.1 ± 0.6 kcal/mol; activation energy 64.4 ± 0.6 kcal/mol  (loss of water)
* C/N=C(\O)C(C)(C)Br, ΔE -16.9 ± 0.6 kcal/mol; activation energy 66.3 ± 0.6 kcal/mol
* CC(C)(Br)C1=CN1.O, ΔE 57.4 ± 0.6 kcal/mol; activation energy 88.1 ± 0.6 kcal/mol  (loss of water)

**C=C1C[C@@H]1C(=O)[C@@](N)(O)OC**
* C=C1CC1C(=O)C(=O)OC.N, ΔE 2.2 ± 0.8 kcal/mol; activation energy 36.3 ± 0.8 kcal/mol  (loss of ammonia)
* C=C1CC1C(=O)C(N)=O.CO, ΔE -0.3 ± 0.8 kcal/mol; activation energy 40.5 ± 0.8 kcal/mol  (loss of methanol)
* C#CC/C=C(\O)C(N)(O)OC, ΔE 8.0 ± 0.8 kcal/mol; activation energy 51.5 ± 0.8 kcal/mol
* C=C1CC1C(=O)C(=N)O.CO, ΔE 13.5 ± 0.8 kcal/mol; activation energy 52.4 ± 0.8 kcal/mol  (loss of methanol)
* C=C1CC1C(=O)C(=N)OC.O, ΔE 8.8 ± 0.8 kcal/mol; activation energy 57.1 ± 0.8 kcal/mol  (loss of water)

**CC[C@@H]1C[C@H]1SN**
* C/C=C/CCSN, ΔE -5.6 ± 0.5 kcal/mol; activation energy 68.2 ± 0.5 kcal/mol
* CCC(N)CC=S, ΔE -10.3 ± 0.5 kcal/mol; activation energy 68.7 ± 0.5 kcal/mol
* CCC/C=C/SN, ΔE -6.1 ± 0.5 kcal/mol; activation energy 71.7 ± 2.1 kcal/mol
* CC/C=C/CSN, ΔE -5.5 ± 0.5 kcal/mol; activation energy 71.9 ± 2.1 kcal/mol
* CC[C@@H]1C[C@H]1[NH2+][S-], ΔE 18.9 ± 0.5 kcal/mol; activation energy 72.0 ± 2.1 kcal/mol  ([1,2] shift of a group)

**CNC1CNOC1**
* CNC(C=O)CN, ΔE -34.2 ± 0.5 kcal/mol; activation energy 56.0 ± 2.1 kcal/mol

**C=C=NC(F)F.CC(C)(N)NS**
* C=C([N-]C(F)F)[NH+](S)C(C)(C)N, ΔE 3.9 ± 0.8 kcal/mol; activation energy 14.0 ± 0.8 kcal/mol  (addition)

**CC[C@@H]1N[C@@H](NS)CO1**
* CCC1N=CCO1.NS, ΔE 15.2 ± 0.6 kcal/mol; activation energy 59.3 ± 0.6 kcal/mol
* CC/C=N\C(CO)NS, ΔE 9.3 ± 0.6 kcal/mol; activation energy 61.3 ± 0.6 kcal/mol
* CCC1NC=CO1.NS, ΔE 23.3 ± 0.6 kcal/mol; activation energy 75.3 ± 0.7 kcal/mol
* CC[C@@H]1[NH2+][C@@H](NS)[CH-]O1, ΔE 71.3 ± 0.6 kcal/mol; activation energy 84.1 ± 0.6 kcal/mol  (hydrogen shift)
* C/C=C/OCC(N)NS, ΔE 14.6 ± 0.6 kcal/mol; activation energy 84.4 ± 0.6 kcal/mol
* CCC(N/C=N/S)OC, ΔE 7.7 ± 0.6 kcal/mol; activation energy 93.8 ± 0.6 kcal/mol

**B/C(C)=C\CC.C/N=C/N(C)P**
* B[C@@H](C)[C@@H](CC)[C@@H](N=C)N(C)P, ΔE -3.0 ± 0.8 kcal/mol; activation energy 36.2 ± 0.9 kcal/mol  (addition)